Computed reactions, easiest found (electronic energies, gas phase; products apart; closed-shell steps only; ±0.6 kcal/mol)

From CCC(C)(C)N(C)O
- C=NC(C)(C)CC.O: energy change -22.6 kcal/mol, barrier 58.6 kcal/mol  (loss of water)
- C=C(C)CC.CNO: energy change 20.7 kcal/mol, barrier 68.4 kcal/mol